[1,3] hydrogen shift: 25 computed examples (gas phase, electronic energies; closed-shell steps only)

(barrier, reaction energy; kcal/mol)
C[SH+]CN>>CSC[NH3+]  17.0 ± 0.3  -13.2 ± 0.3
C=NN(C)C(=N)O>>C=NN(C)C(N)=O  29.3 ± 0.5  -25.2 ± 0.5
CC(=N)O>>CC(N)=O  34.5 ± 0.3  -10.6 ± 0.3
OC1=NCC1F>>O=C1NCC1F  49.3 ± 0.4  -14.6 ± 0.4
N=C(CC1CCC1)C(N)=O>>N=C(O)C(=N)CC1CCC1  51.9 ± 0.7  16.2 ± 0.7
CB(C)[C@H](N)[C@H](C)N>>C[B-](C)=C(N)C(C)[NH3+]  52.2 ± 0.6  41.0 ± 0.6
CC(=N)CC#N>>C/C(N)=C\C#N  57.1 ± 0.4  -4.0 ± 0.4
C=CCC=N>>C=C/C=C/N  62.8 ± 0.3  -3.8 ± 0.4
C/N=C/C(N)CF>>CN/C=C(/N)CF  64.8 ± 0.5  4.3 ± 0.5
CC(=C=N)C(S)N=N>>CC(=C=N)/C(S)=N\N  65.0 ± 0.6  -9.1 ± 0.6
N=CCCl>>N/C=C/Cl  65.2 ± 0.3  2.4 ± 0.3
CC(=N)c1ccccc1>>C=C(N)c1ccccc1  65.7 ± 0.6  3.8 ± 0.6
C[C@]1(O)[C@H](N)[C@H]1Cl>>C[C@@]1(O)[C-](Cl)[C@H]1[NH3+]  65.9 ± 0.5  61.8 ± 0.5
COCC(=N)CN>>COC/C(N)=C\N  66.2 ± 0.5  3.4 ± 0.5
CC(N)/C=C(\F)N(C)N>>CC([NH3+])/[C-]=C(\F)N(C)N  66.5 ± 0.6  62.3 ± 0.6
CCC(=N)C[SiH3]>>C/C=C(/N)C[SiH3]  66.7 ± 0.4  4.3 ± 0.4
C#CC(C)=N>>C#CC(=C)N  67.9 ± 0.3  3.6 ± 0.4
CC/C=C(/N)C(O)C#N>>CCCC(=N)C(O)C#N  69.2 ± 0.6  -6.7 ± 0.6
CC(=N)OC(C)=O>>C=C(N)OC(C)=O  69.6 ± 0.5  8.2 ± 0.5
CC(C)C(=O)C(F)Cl>>CC(C)/C(O)=C(\F)Cl  70.3 ± 0.6  11.1 ± 0.6
CC(=N)CCO>>C/C(N)=C\CO  70.5 ± 0.4  7.1 ± 0.4
CC(=O)CC(=N)COC(F)(F)F>>C=C(O)CC(=N)COC(F)(F)F  70.5 ± 0.8  9.2 ± 0.8
CC(=O)C(=O)N1CC1O>>C=C(O)C(=O)N1CC1O  71.4 ± 0.6  5.8 ± 0.6
C#CC(=N)C[SiH3]>>C#C/C(N)=C/[SiH3]  84.3 ± 0.4  0.4 ± 0.4
N=CCc1ccco1>>N/C=C/c1ccco1  85.7 ± 0.6  -3.0 ± 0.6